Calculated reaction energies (gas phase, electronic energies; reactants and products apart; closed-shell steps only; machine-learned potential)

C=C1OC2CN12.NC(O)C1=NC1
* C[C@@]1(N2C/C2=C(/N)O)O[C@@H]2CN21, energy change -26.6 ± 0.8 kcal/mol

* * *

OC(O)=C1CC1F
* F.O=C(O)C1=CC1, energy change 2.0 ± 0.5 kcal/mol
* O.O=C=C1CC1F, energy change 10.5 ± 0.5 kcal/mol

* * *

C=C[C@@H]1O[C@@]1(CC)SN
* C=CC(SN)C(=O)CC, energy change -21.7 ± 0.6 kcal/mol
* C/C=C\O/C(=C/C)SN, energy change -2.5 ± 0.6 kcal/mol
* C/C=C\O/C(=C\C)SN, energy change -4.9 ± 0.6 kcal/mol
* C=CC(O)/C(=C\C)SN, energy change -9.2 ± 0.6 kcal/mol
* C=C=CC(O)(CC)SN, energy change -0.5 ± 0.6 kcal/mol

* * *

C=C(C)C#CS.O=c1cc(O)oo1
* C=C(C)C(=C=S)C1(O)CC(=O)OO1, energy change -30.7 ± 0.9 kcal/mol
* CC1=C=C(S)[C@@H]2C(=O)OO[C@]2(O)C1, energy change -14.4 ± 0.9 kcal/mol
* C=C(C)C#CS.O=C=CC(=O)OO, energy change 9.9 ± 0.9 kcal/mol

* * *

C[C@@H]1CN=C([C@@H](C)F)C1
* C=CC1=NCC(C)C1.F, energy change 12.5 ± 0.6 kcal/mol
* C=C(/N=C\CC)C(C)F, energy change 20.5 ± 0.6 kcal/mol
* C=N/C(=C\CC)C(C)F, energy change 23.1 ± 0.6 kcal/mol

* * *

C=C=C1CCC(C)O1
* C=CCCC(=O)C=C, energy change -13.2 ± 0.3 kcal/mol
* C=C=C(O)CCC=C, energy change 12.6 ± 0.3 kcal/mol
* CC#CCCC(C)=O, energy change -7.1 ± 0.3 kcal/mol
* C=C=C=CCC(C)O, energy change 18.5 ± 0.3 kcal/mol

* * *

C[C@@H](N)[C@H](N)ONS
* C[C@@H](N)[C@H](N)O.N=S, energy change -3.0 ± 2.1 kcal/mol
* CC(N)C=N.ONS, energy change 19.9 ± 0.6 kcal/mol

* * *

C=C(CC(=S)NC)NC
* C=C(C/C(S)=N\C)NC, energy change 15.9 ± 0.6 kcal/mol
* CN=C1CC(S)(NC)C1, energy change 24.3 ± 0.7 kcal/mol
* C/N=C(/C)CC(=S)NC, energy change 0.1 ± 0.6 kcal/mol
* CNC(=S)/C=C(/C)NC, energy change -7.4 ± 0.6 kcal/mol
* C=C(C)NC.CN=C=S, energy change 18.5 ± 0.6 kcal/mol